Computed reactions and their energies (electronic energies, gas phase; reactants and products apart; closed-shell steps only; ±0.6 kcal/mol)

FCC(Cl)CC1CCC1
* Cl.F/C=C/CC1CCC1, ΔE 19.9 kcal/mol
* Cl.FC/C=C\C1CCC1, ΔE 22.2 kcal/mol
* C=C(Cl)CC1CCC1.F, ΔE 11.8 kcal/mol
* C=C(CC)CC(Cl)CF, ΔE -4.9 kcal/mol
* CCC/C=C/C(Cl)CF, ΔE -3.3 kcal/mol
C=CC=C.CC(Cl)C=O
* C=CC(C)O/C=C(/C)Cl, ΔE -6.3 kcal/mol
* C=C=CC[C@H](O)[C@@H](C)Cl, ΔE -4.6 kcal/mol
* C=CCCO/C=C(\C)Cl, ΔE -3.7 kcal/mol
* C=C[C@H](C)C(=O)[C@H](C)Cl, ΔE -26.3 kcal/mol
CC(C)C[C@H](Cl)[C@@H]1CO1
* CC(C)/C=C/C1CO1.Cl, ΔE 17.8 kcal/mol
* CC(C)CC(Cl)CC=O, ΔE -20.7 kcal/mol
* CC(C)C/C(Cl)=C\CO, ΔE -11.2 kcal/mol
* CC(C)C/C=C1\CO1.Cl, ΔE 26.1 kcal/mol